Computed reactions and their energies (gas phase, no zero-point energy; products apart; closed-shell steps only; machine-learned potential, ±0.4 kcal/mol)

C[C@H]1CC[C@@H](C)COC1

| product | reaction energy (kcal/mol) | kind |
|---|---|---|
| C=C(C)CCC(C)CO | 7.0 |  |
| C=CCCC(C)COC | 19.4 |  |
| CC(C)CCC(C)C=O | -3.9 |  |

---

NC(F)N1CC1

| product | reaction energy (kcal/mol) | kind |
|---|---|---|
| F.N=CN1CC1 | 13.7 | loss of hydrogen fluoride |
| NCC/N=C\F | -10.0 |  |
| N/C=N/CCF | -15.9 |  |
| CC/N=C(\N)F | -23.1 |  |

---

CN[C@]1(C[C@H](S)Cl)C=C1C

| product | reaction energy (kcal/mol) | kind |
|---|---|---|
| CNC1(CC=S)C=C1C.Cl | 16.2 | loss of hydrogen chloride |

---

C#CN(C[SiH2]C)C(=C)C

| product | reaction energy (kcal/mol) | kind |
|---|---|---|
| C=C(C)N1[C]C[SiH](C)C1 | -12.2 |  |
| C#CN=C(C)C.C=[SiH]C | 28.4 |  |
| C#CN(C(=C)C)[SiH](C)C | -32.0 |  |

---

NCN=C=C(SN)C(N)=S

| product | reaction energy (kcal/mol) | kind |
|---|---|---|
| N=[S+]C(/C=N/CN)=C(/N)[S-] | 9.2 | [1,4] hydrogen shift |
| N=C1S/C(=N\CN)C1SN | 0.9 |  |

---

C1C[C@H]2COC[C@H](C2)O1

| product | reaction energy (kcal/mol) | kind |
|---|---|---|
| OCCC1CC=COC1 | 6.3 |  |
| OCCC1C=CCOC1 | 11.4 |  |
| C=C[C@H]1COC[C@@H](O)C1 | 8.4 |  |
| C[C@@H]1C[C@H](C=O)CCO1 | -5.9 |  |
| C[C@@H]1CCO[C@H](C=O)C1 | -4.0 |  |
| OC[C@H]1C[C@H]2C[C@@H]1CO2 | -0.6 |  |